Computed reactant, transition state and product (gas phase, no zero-point energy; ±2 kcal/mol)

CC1CN1SC(=O)OO → CC1C[N+]1=S.O=C=O.[OH-]

Reactant (Å):
C -1.39 0.22 2.16
C -0.69 0.25 0.84
C -1.43 0.20 -0.45
N -0.75 -0.99 0.06
S 0.55 -1.76 -0.67
C 1.58 -0.49 -1.34
O 1.41 0.70 -1.32
O 2.65 -1.08 -1.91
O 3.52 -0.08 -2.49
H -1.64 1.24 2.48
H -2.31 -0.36 2.09
H -0.76 -0.23 2.92
H 0.25 0.78 0.79
H -0.99 0.71 -1.30
H -2.51 0.12 -0.44
H 3.03 0.74 -2.26

Transition state (Å), 25.7 kcal/mol above it:
C -1.48 0.19 2.21
C -0.76 0.28 0.89
C -1.52 0.22 -0.41
N -0.76 -0.91 0.07
S 0.42 -1.82 -0.59
C 1.71 -0.42 -1.43
O 1.36 0.71 -1.31
O 2.58 -1.15 -1.86
O 3.96 -0.07 -2.74
H -1.75 1.19 2.56
H -2.38 -0.41 2.11
H -0.83 -0.27 2.96
H 0.16 0.84 0.86
H -1.12 0.75 -1.26
H -2.60 0.09 -0.37
H 3.51 0.77 -2.54

Product (Å), at 3.8 kcal/mol:
C -1.59 -0.03 2.29
C -0.86 -0.14 0.99
C -1.61 -0.19 -0.32
N -1.01 -1.38 0.25
S 0.10 -2.41 -0.36
C 2.25 -0.27 -1.74
O 1.53 0.57 -1.36
O 2.96 -1.10 -2.11
O 4.01 1.84 -2.96
H -1.73 1.02 2.55
H -2.56 -0.51 2.22
H -1.02 -0.51 3.09
H 0.14 0.29 0.94
H -1.13 0.22 -1.20
H -2.69 -0.15 -0.29
H 3.70 2.75 -2.86

Bond lengths, start to saddle to product (Å; atoms in order): S5–C6 1.76, 2.07, 3.33; O8–O9 1.44, 1.96, 3.24


C=NOC1(C)CN(O)C1 → C=NO.C=NOC(=C)C (retro-[2+2] cycloaddition)

Reactant (Å):
C -0.88 -2.99 -1.14
N -0.60 -1.75 -1.06
O -0.31 -1.41 0.26
C 0.03 -0.03 0.37
C 0.32 0.19 1.83
C 1.09 0.53 -0.59
N 0.21 1.69 -0.93
O 0.60 2.78 -0.07
C -0.94 1.00 -0.26
H -0.88 -3.65 -0.28
H -1.12 -3.36 -2.13
H -0.56 -0.04 2.43
H 0.60 1.23 1.99
H 1.14 -0.45 2.15
H 1.23 -0.09 -1.48
H 2.04 0.83 -0.17
H 0.65 3.51 -0.69
H -1.49 1.64 0.42
H -1.59 0.56 -1.01

Transition state (Å), 48.4 kcal/mol above it:
C -0.63 -3.18 -0.49
N -0.63 -1.92 -0.72
O -0.31 -1.22 0.44
C -0.43 0.19 0.23
C -0.04 0.83 1.54
C 0.87 0.53 -0.87
N 1.16 1.87 -1.03
O 2.10 2.22 -0.07
C -1.68 0.59 -0.34
H -0.43 -3.59 0.49
H -0.85 -3.81 -1.34
H -0.74 0.50 2.32
H -0.09 1.91 1.46
H 0.97 0.55 1.83
H 0.53 0.09 -1.80
H 1.67 -0.05 -0.40
H 2.20 3.17 -0.21
H -2.31 -0.12 -0.84
H -1.84 1.65 -0.52

Product (Å), at 2.7 kcal/mol:
C -0.61 -3.02 -0.31
N -1.03 -1.83 -0.48
O -0.62 -1.03 0.58
C -1.14 0.25 0.53
C -0.51 1.08 1.59
C 1.61 0.26 -1.31
N 2.05 1.45 -1.29
O 2.76 1.69 -0.10
C -2.06 0.67 -0.35
H -0.03 -3.31 0.57
H -0.85 -3.73 -1.08
H -0.64 0.61 2.57
H -0.95 2.07 1.61
H 0.56 1.18 1.41
H 1.03 -0.02 -2.18
H 1.78 -0.43 -0.50
H 3.04 2.60 -0.21
H -2.47 0.02 -1.10
H -2.38 1.69 -0.29

Changing bonds at start, saddle and product (Å; atoms numbered as listed): C4–C6 1.54, 1.74, 3.31; N7–C9 1.50, 3.18, 4.29